Calculated barriers (gas phase, no zero-point energy; relative to separate molecules; from a machine-learned potential, ±4 kJ/mol)

CN1OCC1[OH:3].ClCOC1[CH:1]=[CH:2]1>>CN1OC[C@H]1[O:3][C@H:2]1[C@H](OCCl)[CH2:1]1
broken O3-H4; formed C1-H4, C2-O3
barrier 204 kJ/mol

CN1O[CH2:3]C1O.ClCOC1[CH:1]=[CH:2]1>>CN1O[C@@H:3]([C@@H:1]2[C@H](OCCl)[CH2:2]2)[C@@H]1O
broken C3-H4; formed C1-C3, C2-H4
barrier 213 kJ/mol